Calculated reaction energies (gas phase, no zero-point energy; relative to separate molecules; products apart, ions in contact; closed-shell steps only; from a machine-learned potential)

CC/N=C1\NS1.O=c1so/c(=N/O)s1

| product | reaction energy (kcal/mol) |
|---|---|
| CCN([C@H]1NS1)[C@]1(N=O)OSC(=O)S1 | -5.6 ± 1.0 |


CS[C@H]1C[C@@]1(C)NO

| product | reaction energy (kcal/mol) |
|---|---|
| CSC(C)/C(C)=N/O | -24.1 ± 0.6 |
| CSC(CO)C(C)=N | -46.5 ± 0.6 |
| CS[C@H]1C[C@@]1(C)[NH2+][O-] | +16.3 ± 0.6 |


CCS[C@]1(C)OC[C@@H]1[SiH3]

| product | reaction energy (kcal/mol) |
|---|---|
| C=O.CCS/C(C)=C\[SiH3] | +9.6 ± 0.7 |
| C=C[SiH3].CCSC(C)=O | -6.6 ± 0.6 |
| C=CC(C)(O[SiH3])SCC | -33.0 ± 0.6 |
| CCOCC([SiH3])C(C)=S | -6.4 ± 0.6 |
| CCS/C(C)=C(/[SiH3])CO | -7.6 ± 0.6 |


FCCC#CS.S=CCCCl

| product | reaction energy (kcal/mol) |
|---|---|
| FCCC(=C=S)SCCCCl | -37.5 ± 0.8 |
| FCC=C=C(S)SCCCCl | -23.4 ± 0.8 |


C=CSCC(=C)C

| product | reaction energy (kcal/mol) |
|---|---|
| C=C(C)CCC=S | -2.0 ± 0.5 |
| C=C(C)C.C=C=S | +21.0 ± 0.5 |


C=C1CC(SC)CN1S

| product | reaction energy (kcal/mol) |
|---|---|
| C=C(C)N(S)/C=C/SC | +16.4 ± 0.6 |


CC(S)CCC=N

| product | reaction energy (kcal/mol) |
|---|---|
| C[C@H]1CC[C@H](N)S1 | -15.9 ± 0.5 |
| C[C@H]1CC[C@@H](N)S1 | -15.8 ± 0.5 |
| C/C=C/CC=N.S | +20.3 ± 0.5 |
| C=CCCC=N.S | +22.2 ± 0.5 |
| CC=S.CCC=N | +21.7 ± 0.5 |
| CCC(C)SC=N | -3.1 ± 0.5 |
| C#N.CCC(C)S | +8.2 ± 0.5 |


CSC(=S)N1NO1.SC1C=COC1

| product | reaction energy (kcal/mol) |
|---|---|
| CSC1=NON[C@H]2[C@@H](S)CO[C@H]2S1 | -49.9 ± 0.9 |


CC1(Br)NC1=S.CC1CN=NO1

| product | reaction energy (kcal/mol) |
|---|---|
| C/C(Br)=N/C#[S+].CC1CN[N-]O1 | +17.8 ± 0.8 |


CC1BCCS1.CN(C)C(O)O

| product | reaction energy (kcal/mol) |
|---|---|
| CC1SCC[BH-]1OC=[OH+].CNC | -9.6 ± 0.8 |


C=C(Cl)C=N.NC#CON

| product | reaction energy (kcal/mol) |
|---|---|
| N=CC1(Cl)CC(ON)=[C-][NH2+]1 | -13.9 ± 0.7 |
| N=CC1(Cl)CC(N)=C1ON | -53.3 ± 0.7 |


CC[C@H](C)O[C@H](C)CO

| product | reaction energy (kcal/mol) |
|---|---|
| C=CCC.CC(O)CO | +18.4 ± 0.4 |
| C/C=C/O.CCC(C)O | +15.0 ± 0.4 |
| CCC(C)=O.CCCO | +3.1 ± 0.4 |
| CC(=O)CO.CCCC | +2.0 ± 0.4 |